Hydrogen shift, calculated reaction energy (electronic energies, gas phase; closed-shell steps only; from a machine-learned potential)

(reaction energy; kcal/mol)
CC1OC=C(F)C(=C=O)[SiH2]1 → CC1OCC(F)=C(C#[O+])[SiH-]1: 43.9 ± 0.7
CP(C)C1C=COC1 → CP(C)C1[CH-][O+]=CC1: 46.9 ± 0.6
N=C=C1CCOC=N1 → [NH+]#CC1=CCOC[N-]1: 53.1 ± 2.1
NC1CCNN1 → NC1[CH-]C[NH2+]N1: 68.7 ± 0.4
NC1CCNN1 → NC1[CH-]CN[NH2+]1: 66.7 ± 0.4
Nc1ccc(C2C=COC2)cc1 → N=C1C=CC(C2C=COC2)=CC1: 26.4 ± 0.8